Calculated reactions (electronic energies, gas phase; closed-shell steps only; machine-learned potential)

reaction, barrier (kcal/mol)
ClC/C=C/CCl>>C=CC(Cl)CCl  54.0 ± 0.4
ClC/C=C/CCl>>C=C/C=C/Cl.Cl  60.6 ± 0.4
ClC/C=C/CCl>>C=C/C=C\Cl.Cl  60.8 ± 0.4
ClC/C=C/CCl>>ClC[C@H]1C[C@@H]1Cl  64.6 ± 2.1
ClC/C=C/CCl>>Cl/C=C/CCCl  78.2 ± 0.4
ClC/C=C/CCl>>Cl/C=C\C=C/Cl.[H][H]  95.1 ± 0.4
Cl/C=C/CCl>>C=CC(Cl)Cl  51.5 ± 0.3
Cl/C=C/CCl>>Cl[C@H]1C[C@@H]1Cl  62.1 ± 2.1
Cl/C=C/CCl>>C=C=CCl.Cl  66.6 ± 2.0
Cl/C=C/CCl>>C#CCCl.Cl  80.4 ± 0.3
N#Cc1ccc(/C=C/CCl)cc1>>C=C/C=C1/C=CC(C#N)=CC1Cl  59.4 ± 2.2
ClC/C=C\C1CO1>>ClCC1C=CCO1  51.8 ± 2.1
ClC/C=C\C1CO1>>O=C/C=C\CCCl  54.1 ± 2.1
ClC/C=C\C1CO1>>C=C/C=C1/CO1.Cl  54.8 ± 0.5
ClC/C=C\C1CO1>>OC/C=C/C=C/Cl  61.2 ± 0.5
ClC/C=C\C1CO1>>C=C=CC1CO1.Cl  64.8 ± 0.6
ClC/C=C\C1CO1>>OCC=C=CCCl  71.8 ± 0.5
FC(F)(F)/C=C\CCl>>C=CC(Cl)C(F)(F)F  59.2 ± 2.1
FC(F)(F)/C=C\CCl>>F.FC(F)=C/C=C/Cl  70.5 ± 0.6
FC(F)(F)/C=C\CCl>>FC(F)=CC(F)CCl  73.9 ± 0.6
FC(F)(F)/C=C\CCl>>C=C=CC(F)(F)F.Cl  74.3 ± 0.6
FC(F)(F)/C=C\CCl>>F.FC(F)=C=CCCl  84.8 ± 0.6
C#C/C=C/CCl>>C#C[C@H]1C[C@@H]1Cl  59.4 ± 2.1
C#C/C=C/CCl>>C=C=C/C=C\Cl  81.8 ± 0.4